Computed activation energies (gas phase, electronic energies; closed-shell steps only)

C=CN1CC1N
→ NC1CC=NC1: barrier 28.5 ± 0.4 kcal/mol
→ C/C=N\CC=N: barrier 30.4 ± 0.4 kcal/mol
→ C/C=N/CC=N: barrier 34.8 ± 0.4 kcal/mol
→ C=CNCC=N: barrier 38.3 ± 2.0 kcal/mol
→ NC1CCC=N1: barrier 51.2 ± 2.0 kcal/mol
→ C=C/N=C\CN: barrier 52.1 ± 2.1 kcal/mol
→ C=C(N)/N=C\C: barrier 52.8 ± 2.0 kcal/mol
COC(O)(Cl)/C=C(\C)O
→ COC(=O)/C=C(\C)O.Cl: barrier 8.3 ± 0.6 kcal/mol
→ C/C(O)=C\C(=O)Cl.CO: barrier 43.4 ± 0.6 kcal/mol
→ C=O.CC(O)/C=C(/O)Cl: barrier 58.3 ± 0.7 kcal/mol
CC(O)(CF)/N=N\C#N
→ CC(=O)CF.N#N.[C-]#[NH+]: barrier 20.4 ± 0.6 kcal/mol
→ C#N.C=C(O)CF.N#N: barrier 30.9 ± 0.6 kcal/mol
→ CC1(CF)N=NC(=N)O1: barrier 49.5 ± 0.6 kcal/mol
C=CSC#CCC
→ CC=C=[C-]/[S+]=C\C: barrier 52.4 ± 0.5 kcal/mol
→ C#C.CCC=C=S: barrier 55.2 ± 0.5 kcal/mol
→ CCC#CC1CS1: barrier 61.2 ± 2.1 kcal/mol
COCCC(Cl)=C(C)C
→ COCC=C=C(C)C.Cl: barrier 66.5 ± 0.6 kcal/mol
→ C=CC(Cl)=C(C)C.CO: barrier 70.5 ± 0.6 kcal/mol
→ C=C(C)C(=C)Cl.COC: barrier 74.8 ± 2.1 kcal/mol
→ C=O.CCC(Cl)=C(C)C: barrier 90.0 ± 2.1 kcal/mol
S=C1CNSNS1
→ NCC(=S)SN=S: barrier 47.4 ± 0.5 kcal/mol
→ Sc1c[nH]s[nH]s1: barrier 54.9 ± 0.5 kcal/mol
→ SC12CN1SNS2: barrier 57.4 ± 0.5 kcal/mol
→ S=C1CN[NH+]([S-])S1: barrier 58.3 ± 2.1 kcal/mol
→ [S-]C1CN[S+]=NS1: barrier 66.0 ± 2.1 kcal/mol
→ [C]1SCNSNS1: barrier 72.9 ± 2.1 kcal/mol